Isomers, calculated energies in kcal/mol (electronic energies, gas phase; best shapes found; ±0.6 kcal/mol)

O=CSCPF  0.0
FC1OPCS1  3.9
O=C(F)SCP  9.1
OC1(F)PCS1  25.4

C[C@]1(C#N)C[C@@H]2OCC[C@@H]21  0.0
C=COCC/C=C(/C)C#N  8.6
CC1=C=NC[C@@H]2OCC[C@H]12  34.7

C=C1C=NC(=O)NC1  0.0
C=CC(C=N)N=C=O  11.9
O=C1NC=C2CC2N1  21.0
C=C/C=N\C(=O)N=C  23.9
C=C(C=N)/C=N\C=O  25.6
CC1=C=NC(=O)NC1  37.1

C=C=C(C=O)NC  0.0
C/N=C1/C=CC1O  1.0
C#C/C(=C/O)NC  5.3
C=C1/C(=N/C)C1O  26.4

C/C(CC(C)(C)Br)=N\N  0.0
C/C(CC(C)CBr)=N\N  3.7
CC(CC(C)(C)Br)N=N  8.4
C/C(=C/C(C)(C)Br)NN  10.6

N#CC(=C=O)CC(=O)Cl  0.0
C=C(C#N)C(=O)C(=O)Cl  4.3
N#CC1=C(C(=O)Cl)OC1  24.2
N#CC1=CC1(O)C(=O)Cl  35.3

CC[Si]1(/C=N\C)CO1  0.0
C=N/C=[Si](/CC)OC  2.5
CC[Si]1([C]NC)CO1  29.6
CC[Si](=C=NC)CO  31.8
[CH]O[SiH](/C=N\C)CC  39.9

CCC(O)=C=C(C)NC  0.0
CCC(C)(O)C#CNC  9.4
CCC1(C)O/C1=C/NC  11.4

N#CCCCN  0.0
CCC(=N)C=N  11.0
N=C1CCC1N  20.8
NC1=CCC1N  25.2
N[C@@]12CC[C@@H]1N2  37.9
N#CCC[CH-][NH3+]  59.2

CC[C@@]1(C)N[Si@H](C)CO1  0.0
C[C@@H]1N[Si@@H](C)CO[C@H]1C  2.0
CC/C(C)=N/[SiH](C)CO  9.0
C/C=C(\C)N[SiH](C)CO  9.8